Lowest calculated barriers found (electronic energies, gas phase; reactants and products apart; closed-shell steps only; ±2 kJ/mol)

From C=NCCC#N.F

| product | barrier (kJ/mol) | reaction energy (kJ/mol) | kind |
|---|---|---|---|
| N#CCCNCF | 129 | -63 | addition |
| C=NCCC(=N)F | 193 | -17 | addition |
| C=N.N#CCCF | 319 | 43 |  |

From C=NCC(=O)O.F

| product | barrier (kJ/mol) | reaction energy (kJ/mol) | kind |
|---|---|---|---|
| O=C(O)CNCF | 135 | -66 | addition |
| C=NCC(O)(O)F | 139 | -12 | addition |
| C=NCC(=O)F.O | 169 | 31 |  |
| OC1(O)CN1CF | 174 | 98 |  |

From C/N=C\COC.F

| product | barrier (kJ/mol) | reaction energy (kJ/mol) | kind |
|---|---|---|---|
| CNC(F)COC | 101 | -74 | addition |
| C/N=C\CF.CO | 280 | 21 |  |
| C/N=C\CO.CF | 286 | 19 |  |
| CF.COCC=N | 320 | 25 |  |

From C/N=C/C(=O)OC.F

| product | barrier (kJ/mol) | reaction energy (kJ/mol) | kind |
|---|---|---|---|
| CN[C@H]1O[C@]1(F)OC | 91 | 75 |  |
| C/N=C/C(=O)F.CO | 161 | 45 |  |

From C/N=C/C(=O)O.F

| product | barrier (kJ/mol) | reaction energy (kJ/mol) | kind |
|---|---|---|---|
| C/N=C/C(O)(O)F | 153 | 0 | addition |
| C/N=C/C(=O)F.O | 179 | 39 |  |

From C=NCC1CO1.F

| product | barrier (kJ/mol) | reaction energy (kJ/mol) | kind |
|---|---|---|---|
| FCNCC1CO1 | 137 | -65 | addition |
| C=NCCOCF | 297 | -83 |  |

From C/N=C\c1ccco1.F

| product | barrier (kJ/mol) | reaction energy (kJ/mol) | kind |
|---|---|---|---|
| CNC(F)c1ccco1 | 109 | -47 | addition |
| C/N=C\C1=CCC(F)O1 | 211 | -2 | addition |
| C/N=C\C1(F)C=CCO1 | 231 | 24 | addition |
| C/N=C\[C@H]1OC=C[C@@H]1F | 240 | 36 | addition |

From C=NCOC.OO

| product | barrier (kJ/mol) | reaction energy (kJ/mol) | kind |
|---|---|---|---|
| C=NCO.COO | 300 | -10 |  |

From C=NCC1CCC1.OO

| product | barrier (kJ/mol) | reaction energy (kJ/mol) | kind |
|---|---|---|---|
| OOCNCC1CCC1 | 131 | -72 | addition |

From C/N=C/CN.S

| product | barrier (kJ/mol) | reaction energy (kJ/mol) | kind |
|---|---|---|---|
| CNC(S)CN | 82 | -60 | addition |
| CN(S)CCN | 326 | -16 | addition |

From C=NCS.S

| product | barrier (kJ/mol) | reaction energy (kJ/mol) | kind |
|---|---|---|---|
| SCNCS | 109 | -70 | addition |
| CN(S)CS | 321 | -43 | addition |

From C=NCc1cccs1.S

| product | barrier (kJ/mol) | reaction energy (kJ/mol) | kind |
|---|---|---|---|
| SCNCc1cccs1 | 109 | -77 | addition |
| C=NCC1(S)C=CCS1 | 171 | -2 | addition |
| C=NC[C@H]1C=C[C@H](S)S1 | 192 | -1 | addition |
| C=NC[C@H]1SC=C[C@@H]1S | 194 | -8 | addition |
| C=NCC1=CCC(S)S1 | 216 | 0 | addition |